Lowest calculated barriers found (gas phase, electronic energies; products in contact; closed-shell steps only; from a machine-learned potential)

reaction, barrier, reaction energy (kJ/mol)
CC(C)C/N=C(\[O-])F>>CC1CN=C([O-])C1.F,305 ± 2,-43 ± 2
CC(C)C/N=C(\[O-])F>>CC(C)[CH-]NC(=O)F,308 ± 3,183 ± 2
CC(C)C/N=C(\[O-])F>>CC(C)C/C([O-])=N/F,324 ± 2,191 ± 2
CC(C)C/N=C(\[O-])F>>C=CC.C=NC([O-])F,332 ± 2,204 ± 2
C=C/C(=C\C=N)C(Br)CO>>OCC(Br)C1=CCNC=C1,164 ± 3,-62 ± 3
C=C/C(=C\C=N)C(Br)CO>>OC[C@@H](Br)C1=CC[C@H]2N[C@@H]12,207 ± 9,0 ± 3
C=C/C(=C\C=N)C(Br)CO>>C=C[C@@]1(CC=N)OC[C@@H]1Br,306 ± 3,59 ± 3
C=C/C(=C\C=N)C(Br)CO>>C/C=C1\[C@@H](Br)CO[C@@H]1C=N,358 ± 3,-24 ± 3